Easiest calculated reactions found for COCCOC(=O)OC, by partner (electronic energies, gas phase; reactants and products apart; closed-shell steps only; from a machine-learned potential)

hydroxylamine: COCCOC(O)(OC)ON, barrier 174 ± 3 kJ/mol, ΔE 23 ± 3 kJ/mol
vinyl alcohol: COCCOC(O)(CC=O)OC, barrier 121 ± 2 kJ/mol, ΔE -5 ± 2 kJ/mol
boron trifluoride: COC(=O)F.COCCOB(F)F, barrier 176 ± 4 kJ/mol, ΔE 42 ± 4 kJ/mol
hydrogen fluoride: COCCOC(O)(F)OC, barrier 139 ± 3 kJ/mol, ΔE 21 ± 3 kJ/mol
water: COCCOC(O)(O)OC, barrier 190 ± 2 kJ/mol, ΔE 28 ± 2 kJ/mol
phosphaethene: COCCOC1(OC)CPO1, barrier 150 ± 3 kJ/mol, ΔE -33 ± 3 kJ/mol
hydrazine: COCCOC(O)(NN)OC, barrier 165 ± 3 kJ/mol, ΔE 2 ± 3 kJ/mol
methanol: COCCOC(O)(OC)OC, barrier 174 ± 2 kJ/mol, ΔE 17 ± 2 kJ/mol
ozone: COC(=O)OCC(OC)OOO, barrier 80 ± 9 kJ/mol, ΔE -214 ± 2 kJ/mol
hydroxyborane: COCCOC(OC)OBO, barrier 81 ± 3 kJ/mol, ΔE -120 ± 3 kJ/mol